Lowest calculated barriers found (gas phase, electronic energies; products apart; closed-shell steps only)

Reactant: N[C@H]1CCC[C@@H]1O
Product: NC1=CCCC1.O
Barrier: 296 ± 2 kJ/mol
Reaction energy: 31 ± 2 kJ/mol

Reactant: N[C@H]1CCC[C@@H]1O
Product: NC1C=CCC1.O
Barrier: 312 ± 2 kJ/mol
Reaction energy: 55 ± 2 kJ/mol

Reactant: N[C@H]1CCC[C@@H]1O
Product: CCCC(N)C=O
Barrier: 357 ± 2 kJ/mol
Reaction energy: 27 ± 2 kJ/mol

Reactant: N[C@H]1CCC[C@@H]1O
Product: NCCCCC=O
Barrier: 374 ± 2 kJ/mol
Reaction energy: 35 ± 2 kJ/mol

Reactant: N[C@H]1CCC[C@@H]1O
Product: CCCC(O)C=N
Barrier: 416 ± 2 kJ/mol
Reaction energy: 39 ± 2 kJ/mol

* * *

Reactant: C=C(C)C(O)=C=C(C)C
Product: C=C(C)C(=O)C=C(C)C
Barrier: 192 ± 2 kJ/mol
Reaction energy: -98 ± 2 kJ/mol

Reactant: C=C(C)C(O)=C=C(C)C
Product: C=C(C)/C=C(/O)C(=C)C
Barrier: 284 ± 2 kJ/mol
Reaction energy: -38 ± 2 kJ/mol

Reactant: C=C(C)C(O)=C=C(C)C
Product: CC#C/C(O)=C(/C)CC
Barrier: 325 ± 2 kJ/mol
Reaction energy: -2 ± 2 kJ/mol

Reactant: C=C(C)C(O)=C=C(C)C
Product: C.C=C(C)C(=O)C#CC
Barrier: 326 ± 2 kJ/mol
Reaction energy: 42 ± 2 kJ/mol

Reactant: C=C(C)C(O)=C=C(C)C
Product: C=CC.CC(C)=C=C=O
Barrier: 392 ± 2 kJ/mol
Reaction energy: 84 ± 2 kJ/mol

Reactant: C=C(C)C(O)=C=C(C)C
Product: C=C1CC(C)(C)C=C1O
Barrier: 415 ± 2 kJ/mol
Reaction energy: -120 ± 2 kJ/mol

* * *

Reactant: CNC(C)(C(C)=N)C1=[S+][BH2-]1
Product: C/C(N)=C(/C)C1=[S+][BH2-]1.C=N
Barrier: 206 ± 4 kJ/mol
Reaction energy: 5 ± 3 kJ/mol

* * *

Reactant: CCC(Cl)(CC)CCCS
Product: CCC(=CCCS)CC.Cl
Barrier: 200 ± 3 kJ/mol
Reaction energy: 85 ± 3 kJ/mol

Reactant: CCC(Cl)(CC)CCCS
Product: C=CCC(Cl)(CC)CC.S
Barrier: 308 ± 3 kJ/mol
Reaction energy: 88 ± 3 kJ/mol

Reactant: CCC(Cl)(CC)CCCS
Product: CCC(Cl)(CC)C/C=C\S.[H][H]
Barrier: 364 ± 3 kJ/mol
Reaction energy: 146 ± 3 kJ/mol

Reactant: CCC(Cl)(CC)CCCS
Product: C=S.CCC(Cl)(CC)CC
Barrier: 378 ± 3 kJ/mol
Reaction energy: 110 ± 3 kJ/mol

* * *

Reactant: C/N=C1/COC1Cl
Product: C=NC1=COC1.Cl
Barrier: 209 ± 2 kJ/mol
Reaction energy: 113 ± 2 kJ/mol

Reactant: C/N=C1/COC1Cl
Product: C=C=NC.O=CCl
Barrier: 210 ± 9 kJ/mol
Reaction energy: 25 ± 2 kJ/mol

Reactant: C/N=C1/COC1Cl
Product: C/N=C(\C=O)CCl
Barrier: 278 ± 2 kJ/mol
Reaction energy: -59 ± 2 kJ/mol

Reactant: C/N=C1/COC1Cl
Product: CNC1=COC1Cl
Barrier: 377 ± 2 kJ/mol
Reaction energy: 44 ± 2 kJ/mol

* * *

Reactant: CC[C@H](N)[Si@@](C)(O)COC
Product: CCCN.COC[Si](C)=O
Barrier: 278 ± 3 kJ/mol
Reaction energy: 166 ± 3 kJ/mol

Reactant: CC[C@H](N)[Si@@](C)(O)COC
Product: C.CC[C@@H]1[NH2+][Si@@]1([O-])COC
Barrier: 284 ± 3 kJ/mol
Reaction energy: 152 ± 3 kJ/mol

Reactant: CC[C@H](N)[Si@@](C)(O)COC
Product: CCCN.CO/C=[Si](\C)O
Barrier: 390 ± 3 kJ/mol
Reaction energy: 224 ± 3 kJ/mol

Reactant: CC[C@H](N)[Si@@](C)(O)COC
Product: C.C=C(N)[Si](C)(O)COC
Barrier: 393 ± 9 kJ/mol
Reaction energy: 48 ± 3 kJ/mol

Reactant: CC[C@H](N)[Si@@](C)(O)COC
Product: C.CCC(N)/[Si](O)=C/OC
Barrier: 401 ± 3 kJ/mol
Reaction energy: 228 ± 3 kJ/mol

* * *

Reactant: NC(=O)C(Cl)(Cl)CF
Product: N=C(O)C(Cl)(Cl)CF
Barrier: 204 ± 2 kJ/mol
Reaction energy: 54 ± 2 kJ/mol

Reactant: NC(=O)C(Cl)(Cl)CF
Product: NC(=O)C(F)(Cl)CCl
Barrier: 270 ± 2 kJ/mol
Reaction energy: -24 ± 2 kJ/mol

Reactant: NC(=O)C(Cl)(Cl)CF
Product: C=C(Cl)Cl.NC(=O)F
Barrier: 316 ± 2 kJ/mol
Reaction energy: 45 ± 2 kJ/mol

Reactant: NC(=O)C(Cl)(Cl)CF
Product: FCC(Cl)Cl.N=C=O
Barrier: 346 ± 3 kJ/mol
Reaction energy: 58 ± 2 kJ/mol

* * *

Reactant: C=C=C(N=N)SC
Product: CC#CSC.N#N
Barrier: 54 ± 2 kJ/mol
Reaction energy: -234 ± 2 kJ/mol

Reactant: C=C=C(N=N)SC
Product: C=C=[C-][SH+]C.N#N
Barrier: 103 ± 2 kJ/mol
Reaction energy: 11 ± 2 kJ/mol

Reactant: C=C=C(N=N)SC
Product: C=C1NN=C1SC
Barrier: 147 ± 2 kJ/mol
Reaction energy: -49 ± 2 kJ/mol

Reactant: C=C=C(N=N)SC
Product: C=C=[C-][N+]#N.CS
Barrier: 205 ± 2 kJ/mol
Reaction energy: 120 ± 2 kJ/mol

Reactant: C=C=C(N=N)SC
Product: C=S.CC#CN=N
Barrier: 206 ± 2 kJ/mol
Reaction energy: 145 ± 2 kJ/mol

Reactant: C=C=C(N=N)SC
Product: C=C=C([N-]N)[S+]=C
Barrier: 236 ± 2 kJ/mol
Reaction energy: 180 ± 9 kJ/mol